Easiest reactions found, calculated (gas phase, no zero-point energy; products apart; machine-learned potential)

product, reaction energy, barrier (kcal/mol)

**C=C(C#CCl)N(F)CC**
CC/N=C(\C#CCl)CF	-44.0 ± 0.6	41.3 ± 2.1
C=C(C#CCl)/N=C/C.F	-38.2 ± 0.6	46.9 ± 0.6
C=C(C#CCl)/N=C\C.F	-33.6 ± 0.6	49.6 ± 0.6
C/C(C#CCl)=N\F.C=C	+12.7 ± 0.6	51.6 ± 0.7
C=C1/C(=C(/F)Cl)N1CC	-27.4 ± 0.6	60.3 ± 2.1
C=C1/C(=C\Cl)CCN1F	-37.2 ± 0.6	66.8 ± 2.1
**CCC#CC(=N)/C(Br)=N/S**
Br.CCC#CC(=N)C#[N+][S-]	+25.4 ± 0.7	33.0 ± 0.7
CCC1=C=C2NC2(Br)N1S	+74.2 ± 0.8	76.8 ± 0.7
CC/C=C1N=C/1/C(Br)=N/S	+20.9 ± 0.7	86.8 ± 0.7